Computed barriers and reaction energies (gas phase, no zero-point energy; products apart; closed-shell steps only; from a machine-learned potential, ±0.02 eV)

C=C/C(C)=C/[CH:1]([OH:2])[F:3]>>C=C/C(C)=C/[CH:1]=[O:2].[FH:3]
broken C1–F3, O2–H4; formed F3–H4
ΔE = +0.28 eV; Ea = 1.69 eV

C/C(C=[CH2:1])=[CH:2]\C(O)F>>CC1=C[CH2:1][C@H:2]1[C@@H](O)F
formed C1–C2
ΔE = +0.22 eV; Ea = 1.88 eV

C=C/C(C)=[CH:1]/[CH:2](O)[F:3]>>C=CC(C)=[C:1]=[CH:2]O.[FH:3]
broken C1–H4, C2–F3; formed F3–H4
ΔE = +1.34 eV; Ea = 2.91 eV

C=C/C(C)=[CH:1]/[CH:2](F)[OH:3]>>C=CC(C)=[CH2:1].F[CH:2]=[O:3]
broken C1–C2, O3–H4; formed C1–H4
ΔE = +0.30 eV; Ea = 3.05 eV

C/C(C=[CH2:1])=C\[CH:2](O)F>>CC(=C/[CH3:1])/C=[C:2](/O)F
broken C2–H3; formed C1–H3
ΔE = +0.03 eV; Ea = 3.17 eV

C=C/C(C)=[CH:1]/[CH:2](F)[OH:3]>>C=CC(C)=[C:1]=[CH:2]F.[OH2:3]
broken C1–H4, C2–O3; formed O3–H4
ΔE = +1.52 eV; Ea = 3.68 eV

---

CC#CC#C[CH2:1][CH2:2][Cl:3]>>CC#CC#C[CH:1]=[CH2:2].[ClH:3]
broken C1–H4, C2–Cl3; formed Cl3–H4
ΔE = +0.72 eV; Ea = 2.69 eV

C[C:1]#CC#C[CH2:2]CCl>>C[CH:1]=C=C=C=[CH:2]CCl
broken C2–H3; formed C1–H3
ΔE = +0.45 eV; Ea = 3.53 eV

ClCC[C:2]#CC#C[CH3:1]>>ClCC[CH:2]=C=C=C=[CH2:1]
broken C1–H3; formed C2–H3
ΔE = +0.50 eV; Ea = 3.59 eV

C[C:1]#CC#[C:2]C[CH2:3]Cl>>C[CH:1]=C=C=[C:2]1C[CH:3]1Cl
broken C3–H4; formed C1–H4, C2–C3
ΔE = +0.91 eV; Ea = 3.86 eV

C[C:1]#[C:2][C:3]#[C:4]CCCl>>C[C@@:1]12[C:2]3=[C:3]1[C@@:4]23CCCl
formed C1–C3, C1–C4, C2–C4
ΔE = +3.06 eV; Ea = 4.15 eV

CC#CC#[C:1][CH2:2][CH2:3]Cl>>CC#CC#[CH:1].Cl[CH:3]=[CH2:2]
broken C1–C2, C3–H4; formed C1–H4
ΔE = +1.28 eV; Ea = 5.03 eV

---

C[C@H:1]([NH2:2])[C@:3](C)(S)C#[N:4]>>C[C:3](S)=C=[NH:4].C[CH:1]=[NH:2]
broken C1–C3, N2–H5; formed N4–H5
ΔE = +1.91 eV; Ea = 2.24 eV

C[C@@:3](S)(C#[N:4])[C@@H:2](N)[CH3:1]>>C[C:3](S)=C=[NH:4].N[CH:2]=[CH2:1]
broken C1–H5, C2–C3; formed N4–H5
ΔE = +2.04 eV; Ea = 2.69 eV

C[C@H](N)[C@](C)([SH:1])[C:2]#[N:3]>>C[C@H](N)[C@]1(C)[S:1][C:2]1=[NH:3]
broken S1–H4; formed S1–C2, N3–H4
ΔE = +0.66 eV; Ea = 2.79 eV

C[C@H:1](N)[C@@:2](C)(C#N)[SH:3]>>C[C:2](C#N)=[S:3].C[CH2:1]N
broken C1–C2, S3–H4; formed C1–H4
ΔE = +1.11 eV; Ea = 3.13 eV

C[C@@](S)(C#N)[C@H:2]([CH3:1])[NH2:3]>>CC(S)(C#N)[CH:2]=[CH2:1].[NH3:3]
broken C1–H4, C2–N3; formed N3–H4
ΔE = +0.79 eV; Ea = 3.15 eV